Calculated barriers (gas phase, electronic energies; relative to separate molecules; closed-shell steps only; from a machine-learned potential)

Reactant: CCO/C=C/CO
Product: C=C.O=CCCO
Barrier: 52 ± 1 kcal/mol

Reactant: CCO/C=C/CO
Product: C=COCC.C=O
Barrier: 75 ± 2 kcal/mol

Reactant: CCO/C=C/CO
Product: CCOCC1CO1
Barrier: 79 ± 1 kcal/mol

Reactant: CCO/C=C/CO
Product: C=C=COCC.O
Barrier: 84 ± 1 kcal/mol

Reactant: CCO/C=C/CO
Product: CCO/C=C/C=O.[H][H]
Barrier: 95 ± 1 kcal/mol

Reactant: CC1=NN[C@@](F)(S)[C@@H]1SNN
Product: CC1=N[NH2+][C@@](F)([S-])[C@@H]1SNN
Barrier: 32 ± 1 kcal/mol

Reactant: CC1=NN[C@@](F)(S)[C@@H]1SNN
Product: C[C@@H]1N=[NH+][C@@](F)([S-])[C@@H]1SNN
Barrier: 42 ± 1 kcal/mol

Reactant: CC1=NN[C@@](F)(S)[C@@H]1SNN
Product: CC1=NN=C(S)C1SNN.F
Barrier: 43 ± 1 kcal/mol

Reactant: CC1=NN[C@@](F)(S)[C@@H]1SNN
Product: Cc1n[nH]c(F)c1SNN.S
Barrier: 51 ± 1 kcal/mol

Reactant: CP1CC1(C)F.NC(O)SNO
Product: C[C@@H](F)CP(C)O[C@H](N)SNO
Barrier: 48 ± 1 kcal/mol